Addition, calculated barrier (gas phase, no zero-point energy; relative to separate molecules; closed-shell steps only; from a machine-learned potential)

(barrier; kcal/mol)
C=NC(N)PC.CC#CNO>>CPC(N)NCC(C)=C=NO  14.4 ± 0.8
CC=O.NO>>CC(O)ON  34.0 ± 0.4
CC(=O)C(C)=O.c1c[nH]cn1>>CC(=O)[C@@](C)(O)[C@@H]1C=NC=N1  35.7 ± 0.8
COO.CSC(C)=O>>COOC(C)(O)SC  36.4 ± 0.6
C#N.CC=O>>C=COC=N  39.0 ± 0.3
O=CCCl.P>>OC(P)CCl  40.1 ± 0.3
C=CC(=C)C.CP(C)CC=O>>CC(C)=CCC(=O)CP(C)C  41.5 ± 0.8
C=C(Cl)CO.FC1=NCSC1>>O/C=C(/Cl)CN1CSCC1F  43.4 ± 0.8
C=C(C)CC=O.N>>CC(C)(N)CC=O  56.8 ± 0.5
C=CO.CC(=O)Oc1ccccc1>>CC(=O)OC1=CCC=CC1/C=C\O  63.6 ± 0.5